Loss of water, calculated barrier (electronic energies, gas phase; closed-shell steps only; ±0.6 kcal/mol)

(barrier; kcal/mol)
- OC1(F)C=C(F)CN1 → FC1=CC(F)=NC1.O: 56
- CN(O)C(N)C(C)(C)P → C=NC(N)C(C)(C)P.O: 62
- CC(O)C/N=C(\N)O → C/C=C\N=C(/N)O.O: 69
- COC(=O)C1(O)C[SiH2]1 → COC(=O)C1=C[SiH2]1.O: 70
- C=NC(O)/C(S)=C/O → C=N/C=C(\S)C=O.O: 71
- CC/C=C(/C)P(O)F → C/C=C\C(C)=P\F.O: 75